Computed reactions, easiest found (gas phase, no zero-point energy; reactants and products apart; closed-shell steps only; machine-learned potential, ±0.6 kcal/mol)

Start: C=C(N)BSC(C)(C)C

| product | reaction energy (kcal/mol) | barrier (kcal/mol) | kind |
|---|---|---|---|
| CC(C)(C)SB1CC1N | 20.6 | 48.1 |  |
| CC(=N)BSC(C)(C)C | 1.4 | 65.6 | [1,3] hydrogen shift |
| C=C(C)C.C=C(N)BS | 22.8 | 69.3 |  |
| [CH-]=C([NH3+])BSC(C)(C)C | 61.8 | 72.7 | [1,3] hydrogen shift |

Start: C=CNCON.C=NC1(O)CC1

| product | reaction energy (kcal/mol) | barrier (kcal/mol) | kind |
|---|---|---|---|
| CN(C/C=N\CON)C1(O)CC1 | -12.2 | 55.9 | addition |

Start: [BH3-]C(C#[O+])CCO

| product | reaction energy (kcal/mol) | barrier (kcal/mol) | kind |
|---|---|---|---|
| BC(C=O)CCO | -14.5 | 11.9 | [1,3] hydrogen shift |
| OCCCC1=[O+][BH2-]1 | -11.9 | 25.8 |  |
| BC(=C=O)CCO.[H][H] | 3.2 | 28.3 | loss of hydrogen |
| B.O=C[C@@H]1C[C@@H]1O | 23.1 | 50.0 |  |
| BCCC=O.C=O | 6.3 | 72.5 | loss of formaldehyde |

Start: C=C=C(CC)CCCCF

| product | reaction energy (kcal/mol) | barrier (kcal/mol) | kind |
|---|---|---|---|
| C=CCCF.CC#CCC | 22.5 | 56.6 |  |
| C=C.CC#CCCCCF | 24.3 | 57.6 | loss of ethylene |
| C=C=C(CC)CCC=C.F | 13.2 | 63.3 | loss of hydrogen fluoride |